Computed reactions and their energies (gas phase, electronic energies; relative to separate molecules; products apart, ions in contact; closed-shell steps only)

**CCC1=NC(OC)=CCC1**
→ CCC1CC=CC(OC)=N1: ΔE = -23 ± 3 kJ/mol
→ C=C/C(=N\C(=C)CC)OC: ΔE = 58 ± 3 kJ/mol
→ CC[C@H]1N=C(OC)[C@H]2C[C@@H]12: ΔE = 17 ± 3 kJ/mol
→ CCC1=NC(=O)C(C)CC1: ΔE = -101 ± 3 kJ/mol
→ C=[O+][C-]1CCCC(CC)=N1: ΔE = 173 ± 9 kJ/mol
→ C=O.CCC1CCC=C=N1: ΔE = 238 ± 3 kJ/mol

**C#CP(C)C=N.F/C(Cl)=C\S**
→ C#CP(C)[C@H](N)[C@](F)(Cl)C=S: ΔE = -96 ± 3 kJ/mol
→ CP(C=N)/C=C/C(F)(Cl)C=S: ΔE = -148 ± 3 kJ/mol
→ C#CP(C)CNC(F)(Cl)C=S: ΔE = -88 ± 3 kJ/mol
→ C=C(P(C)C=N)C(F)(Cl)C=S: ΔE = -143 ± 3 kJ/mol
→ CP(#CCS/C=C(\F)Cl)C=N: ΔE = 66 ± 3 kJ/mol

**C/C=N\C(F)=S.NC/C(S)=C/Cl**
→ C[C@H]1N=C(F)S[C@](S)(CN)[C@H]1Cl: ΔE = -157 ± 4 kJ/mol
→ C[C@H](NC(F)=S)[C@H](Cl)C(=S)CN: ΔE = -137 ± 4 kJ/mol
→ C[C@H]1N=C(F)S[C@@H](Cl)[C@]1(S)CN: ΔE = -145 ± 4 kJ/mol

**N=C(CCO)OCC(Cl)[SiH2]F**
→ C=C(N)OCC(Cl)[SiH2]F.C=O: ΔE = 127 ± 3 kJ/mol
→ N=C(CCO)OCC[SiH](F)Cl: ΔE = -178 ± 3 kJ/mol
→ N#CCCO.OCC(Cl)[SiH2]F: ΔE = 43 ± 3 kJ/mol
→ C=CC(=N)OCC(Cl)[SiH2]F.O: ΔE = 46 ± 3 kJ/mol
→ N=C=CCO.OCC(Cl)[SiH2]F: ΔE = 156 ± 3 kJ/mol
→ Cl.N=C(CCO)OC/C=[SiH]\F: ΔE = 167 ± 3 kJ/mol
→ C=O.CC(=N)OCC(Cl)[SiH2]F: ΔE = 82 ± 3 kJ/mol

**O=C(O)NC=S.SN=C1CCC1**
→ CCC/C(=N/S)N(C=S)C(=O)O: ΔE = -94 ± 4 kJ/mol
→ O=C(O)N(C=S)CCC/C=N\S: ΔE = -83 ± 4 kJ/mol

**CC(=O)C1=CCCC=C1**
→ CC(=O)C1=CC=CCC1: ΔE = -6 ± 2 kJ/mol
→ CC(=O)C1=CC[C@H]2C[C@@H]12: ΔE = 49 ± 2 kJ/mol
→ CC(=O)[C@H]1[C@@H]2C=CC[C@@H]21: ΔE = 47 ± 2 kJ/mol
→ C[C@]12O[C@@H]3C=C1[C@H]2CC3: ΔE = 314 ± 2 kJ/mol

**O=C(S)Cc1ccc(Cl)cc1**
→ OC(=S)Cc1ccc(Cl)cc1: ΔE = 8 ± 3 kJ/mol
→ C=C1C=CC(Cl)=CC1.O=C=S: ΔE = 102 ± 3 kJ/mol
→ Cc1ccc(Cl)cc1.O=C=S: ΔE = -32 ± 3 kJ/mol
→ O=CC(S)c1ccc(Cl)cc1: ΔE = 53 ± 3 kJ/mol

**CC(O)C(=O)Br.NCOC=S**
→ C=[NH2+].CC(O)C(=O)OC=S.[Br-]: ΔE = -10 ± 3 kJ/mol
→ C[C@H](O[C@@H](S)OCN)C(=O)Br: ΔE = -3 ± 3 kJ/mol
→ NCO[C@H](S)C[C@H](O)C(=O)Br: ΔE = -26 ± 3 kJ/mol

**O=C=NC1=NOCC1**
→ O=C=NC1(N=O)CC1: ΔE = 115 ± 2 kJ/mol
→ O=C=NC1=CC[OH+][N-]1: ΔE = 242 ± 2 kJ/mol
→ C=O.O=C=NC1=NC1: ΔE = 126 ± 2 kJ/mol
→ C/C=C(\N=O)N=C=O: ΔE = 71 ± 2 kJ/mol
→ C=CC(N=O)N=C=O: ΔE = 114 ± 2 kJ/mol

**C=C1CC(CCC)S1**
→ C=C(S)/C=C/CCC: ΔE = 6 ± 2 kJ/mol
→ CC/C=C/CC(C)=S: ΔE = 0 ± 2 kJ/mol
→ CC/C=C\CC(C)=S: ΔE = 4 ± 2 kJ/mol
→ CCC/C=C\C(C)=S: ΔE = 0 ± 2 kJ/mol

**O=C(S)CCO**
→ OCCC(O)=S: ΔE = 17 ± 2 kJ/mol
→ C=C(O)S.C=O: ΔE = 164 ± 2 kJ/mol
→ O=C1CCO1.S: ΔE = 68 ± 2 kJ/mol
→ C=C.O.O=C=S: ΔE = 38 ± 2 kJ/mol
→ C=CC(=O)S.O: ΔE = 57 ± 2 kJ/mol
→ OC1(S)CCO1: ΔE = 92 ± 2 kJ/mol
→ O.O=C1CCS1: ΔE = 25 ± 2 kJ/mol
→ O=C=CCO.S: ΔE = 136 ± 2 kJ/mol
→ OC/C=C(/O)S: ΔE = 83 ± 2 kJ/mol
→ CCO.O=C=S: ΔE = -21 ± 2 kJ/mol

**CC(C)CC(=O)S**
→ CC(C)CC(O)=S: ΔE = 9 ± 2 kJ/mol
→ C=C(O)S.C=CC: ΔE = 183 ± 2 kJ/mol
→ CC(C)/C=C(/O)S: ΔE = 78 ± 2 kJ/mol
→ CC(C)C.O=C=S: ΔE = -27 ± 2 kJ/mol
→ CC1CC(=O)C1.S: ΔE = 126 ± 2 kJ/mol